[1,3] hydrogen shift, calculated (gas phase, electronic energies; closed-shell steps only; ±0.7 kcal/mol)

(barrier; kcal/mol)
CC1=CC(F)=C=C(N)CC1>>CC1=CC(F)=CC(=N)CC1  34
C[Si](C)(C)/C(COC(F)(F)F)=N\O>>C[Si](C)(C)C(COC(F)(F)F)N=O  70
O=C[SiH](Br)C1=C(S)NCO1>>O=C[SiH](Br)C1=C([S-])[NH2+]CO1  38
CC1CPC(=O)C(=O)C1>>CC1C=C(O)C(=O)PC1  68
O/N=C(\CCl)CC(F)F>>O=NC(CCl)CC(F)F  80
O/N=C(\Br)CC(F)F>>ON/C(Br)=C/C(F)F  69
CC(=O)C/C(=N/O)P(C)C>>C/C(O)=C\C(=N\O)P(C)C  64
C/C(=N\O)C(C)(C)C>>CC(N=O)C(C)(C)C  83
CC(=O)/C(C)=N\O>>C=C(O)/C(C)=N\O  68
O=C(CCl)/C(=N\S)OCF>>OC(=C/Cl)/C(=N\S)OCF  71